Retro-[4+2] cycloaddition, calculated barrier and reaction energy (gas phase, no zero-point energy; products apart; closed-shell steps only; from a machine-learned potential, ±0.7 kcal/mol)

(barrier, reaction energy; kcal/mol)
- CN1COC2=CN1CSC2O → C=S.CN1CO/C(=C\O)C=N1: 11.6, -17.3
- CC1=C=C([SiH3])CCC1 → C=C.C=C(C)C#C[SiH3]: 42.4, +11.5
- CC1(CO)N=CSCN1 → C/C(CO)=N\C=S.C=N: 42.9, +37.0
- CC1(CO)N=CSCN1 → C/C(CO)=N/C=S.C=N: 43.3, +37.3
- OC1=N[C@H]2C=N[C@@H]1C2 → C1=CN=CC1.N#CO: 45.8, +22.6
- C[C@H]1NC=C[C@H](C)N1 → C/C=C/C=N.CC=N: 49.1, +26.9
- C=C=C1N=CNCO1 → C=C=C=NC=N.C=O: 49.1, +37.8
- COC1(O)CCC(C)=C=C1S → C=C.CC#C/C(S)=C(/O)OC: 50.7, +18.1
- CC1CC=NCN1C#N → C/C=N\C#N.C=CN=C: 57.1, +38.4
- CC1=COC(C)=C(S)N1C → C#CC.C/N=C(/S)C(C)=O: 71.4, +32.6